Loss of nitrogen, calculated (gas phase, no zero-point energy; products apart; machine-learned potential, ±0.6 kcal/mol)

barrier, reaction energy in kcal/mol
[BH3-]O/C(C)=N\[N+]#N | N#N.[BH3-]OC#[N+]C | 23 | -43
C=C(OC)C(=C)C(O)N=N | C=C(OC)/C(C)=C/O.N#N | 18 | -56
N=NC1=CPSC=N1 | C1=CPSCN=1.N#N | 37 | -27
C=C(OC)C(=C)C(O)N=N | C=C([CH-][OH2+])C(=C)OC.N#N | 36 | +28
CC(O)(C[SiH3])C(=O)N=N | CC(O)([C]O)C[SiH3].N#N | 27 | 0
N=NC1=CPSC=N1 | N#N.[C-]1=CPSC=[NH+]1 | 29 | -4
C=C(OC)C(=C)C(O)N=N | C=C(OC)/C(C)=C\O.N#N | 14 | -59